Isomers, calculated energies in kcal/mol (gas phase, electronic energies; best shapes found; from a machine-learned potential)

CC1=C[C@@H](C)O[C@H]1C < C=C/C(C)=C\C(C)O < C=CC(O)/C(C)=C/C < C=C/C(C)=C/OCC < C=CO/C=C(/C)CC < C/C=C(\C)[C@@H]1O[C@@H]1C
0.0, 11.8 ± 0.3, 15.9 ± 0.3, 18.0 ± 0.3, 21.0 ± 0.3, 22.6 ± 0.3

---

CC1=C(C=O)C1(C)N < CC(=[NH2+])C(C)=C=C[O-] < C=C1/C(=C\O)C1(C)N < C=C1/C(=C/[O-])C1(C)[NH3+]
0.0, 6.2 ± 0.6, 7.7 ± 0.6, 25.6 ± 0.6

---

C/C=C(/CC)C(C)=C=O < C=CC(CC)C(C)=C=O < CCC1(C(C)=C=O)CC1 < CC1(C=O)CCC12CC2
0.0, 4.8 ± 0.4, 8.2 ± 0.4, 12.9 ± 0.4

---

CC1=CC(=O)CS1 < C[C@@]12CC(=O)[C@@H]1S2 < C=C1OC1C(C)=S < C=C(S)C1OC1=C < C=C1O/C1=C(\C)S < C#CO/C=C(\C)S < C=C([O-])C1[S+]=C1C
0.0, 28.8 ± 0.5, 55.6 ± 0.5, 61.5 ± 0.5, 68.5 ± 0.5, 74.9 ± 0.5, 88.1 ± 2.1